Isomers, calculated energies in kcal/mol (gas phase, no zero-point energy; best shapes found; ±0.6 kcal/mol)

| isomer | energy |
|---|---|
| [SiH3]C1=C(Br)N=C(Br)C1 | 0.0 |
| [SiH2]=C1CC(Br)=NC1Br | 21.3 |
| CC1(Br)N=C(Br)C1=[SiH2] | 38.5 |
| [SiH3][C@]12C[C@@]1(Br)N=C2Br | 43.2 |
| C=C(Br)C1([SiH3])N=C1Br | 43.6 |

| isomer | energy |
|---|---|
| CC1=[S+]C([O-])=C(F)C1=O | 0.0 |
| CC(=S)C(=O)C(F)=C=O | 7.0 |
| C=C(S)C(=O)C(F)=C=O | 8.0 |
| CC(=S)C1=C(F)C(=O)O1 | 10.1 |
| C=C1SC1(O)C(F)=C=O | 29.1 |

| isomer | energy |
|---|---|
| CNC(=O)OCN | 0.0 |
| C/N=C(/CO)ON | 67.6 |
| C/N=C(/OC)ON | 70.1 |
| CNC1(ON)CO1 | 84.2 |

| isomer | energy |
|---|---|
| CC=C=C1CNCN1N | 0.0 |
| C=NCC(=C=NN)CC | 3.4 |
| C=NCN(N)C#CCC | 20.7 |